Loss of hydrogen: 10 computed examples (gas phase, electronic energies; products apart; closed-shell steps only; from a machine-learned potential, ±0.5 kcal/mol)

(reaction energy, barrier; kcal/mol)
- CC/C(CCl)=C(/N)F → CC/C(=C/Cl)C(=N)F.[H][H]: +30.3, 70.5
- CCC(F)(CC)N[SiH3] → CCC1(F)CC[SiH2]N1.[H][H]: +9.4, 72.3
- CCC(O)(O)P → CCPC(=O)O.[H][H]: +6.4, 87.9
- CC1(C)CN=NC1 → CC1(C)C=NN=C1.[H][H]: +29.0, 64.0
- CC(CO)(CO)N=O → CC(C=O)(CO)N=O.[H][H]: +29.9, 92.1
- CC(C)(F)CS → CC(C)(F)C=S.[H][H]: +36.8, 88.3
- BOCC(C)CC → C[C@@H]1BOC[C@H]1C.[H][H]: +10.0, 47.6
- CC1[OH+][BH-]1C=S → CC1OB1C=S.[H][H]: +16.3, 44.4
- NC(CO)NCO → NC(C=O)NCO.[H][H]: +27.3, 87.7
- C[C@@H](Cl)[C@@H]1[BH2-][NH2+]1 → C[C@@H](Cl)[C@@H]1BN1.[H][H]: +30.4, 50.5